Calculated reaction energies (electronic energies, gas phase; reactants and products apart; closed-shell steps only)

NC1NC=C(C#CF)ON1
1. FC#CC1=CN=CNO1.N; reaction energy 69 ± 3 kJ/mol
2. FC#CC1=CNC=NO1.N; reaction energy 52 ± 3 kJ/mol
3. N/C=N/C=C(/C#CF)ON; reaction energy 33 ± 3 kJ/mol
4. N=CNO/C(C#CF)=C\N; reaction energy 30 ± 3 kJ/mol

CCC(P)(CCl)N1CN1
1. [CH2-]/[NH+]=N/C(P)(CC)CCl; reaction energy 18 ± 3 kJ/mol
2. CCC1(CCl)PN1CN; reaction energy -144 ± 3 kJ/mol
3. CC/C(CCl)=N\CNP; reaction energy -158 ± 3 kJ/mol

CC#CC(O)(F)SN
1. CC#CC(=O)SN.F; reaction energy -9 ± 2 kJ/mol
2. CC#CC(=O)F.NS; reaction energy 28 ± 2 kJ/mol
3. CC=C=C(O)F.N=S; reaction energy 200 ± 9 kJ/mol
4. C=C=C=C(O)SN.F; reaction energy 94 ± 2 kJ/mol
5. CC(O)=C=C(F)SN; reaction energy 23 ± 2 kJ/mol
6. C#CC.NSC(=O)F; reaction energy 4 ± 2 kJ/mol

C=C(O)OC(=S)CO
1. C=C=O.O=C(S)CO; reaction energy 20 ± 2 kJ/mol
2. O=C(O)CC(=S)CO; reaction energy -107 ± 2 kJ/mol
3. CC1(O)OCC(=S)O1; reaction energy -100 ± 2 kJ/mol
4. CC(=O)O.OC=C=S; reaction energy 28 ± 2 kJ/mol
5. CC(=O)OC(=S)CO; reaction energy -78 ± 2 kJ/mol

C/C=N/CSN.NC(=O)N(Cl)Cl
1. CC(NCSN)OC(=N)N(Cl)Cl; reaction energy -5 ± 4 kJ/mol
2. C/C=N/CSNC(N)=O.ClNCl; reaction energy -32 ± 4 kJ/mol

CNN1[C@H]2B[C@H]21.NC(N)(O)NO
1. CN/N=C/C=[BH-]\[NH+](O)C(N)(N)O; reaction energy -265 ± 4 kJ/mol